Loss of acetic acid: 6 computed examples (gas phase, electronic energies; products apart, ions in contact; ±2 kJ/mol)

barrier, reaction energy in kJ/mol
C=CCSCOOC(C)=O>>C=CCSC=O.CC(=O)O  156  -256
CCCC(N)OC(C)=O>>CC(=O)O.CC/C=C/N  155  81
O=C([O-])CB(O)O>>CC(=O)O.O=B[O-]  172  -27
CCC(C)(C)OC(C)=O>>C=C(C)CC.CC(=O)O  192  68
CCC(C)(C)OC(C)=O>>CC(=O)O.CC=C(C)C  195  64
CCCC(N)OC(C)=O>>CC(=O)O.CCCC=N  100  73